Lowest calculated barriers found (electronic energies, gas phase; reactants and products apart; closed-shell steps only; from a machine-learned potential)

# C=CC(C)(C)N1SS1.ClC1=CCCS1

| product | barrier (kcal/mol) | reaction energy (kcal/mol) |
|---|---|---|
| C[C@H](C(C)(C)N1SS1)[C@]1(Cl)C=CCS1 | 40.2 ± 1.0 | -24.4 ± 1.0 |
| CC(C)(CCC1(Cl)C=CCS1)N1SS1 | 40.5 ± 1.0 | -28.0 ± 1.0 |
| CC(C)(CCC1=C(Cl)SCC1)N1SS1 | 90.7 ± 1.0 | -28.1 ± 1.0 |
| C=C[C@](C)(C[C@H]1CCS[C@@H]1Cl)N1SS1 | 99.3 ± 1.0 | -23.7 ± 1.0 |

# CCC(=O)N=C(C)C

| product | barrier (kcal/mol) | reaction energy (kcal/mol) |
|---|---|---|
| C=C(C)/N=C(\O)CC | 32.7 ± 0.6 | +8.9 ± 0.6 |
| C=C.CC(C)N=C=O | 54.9 ± 0.6 | +19.8 ± 0.6 |
| C/C=C(/O)N=C(C)C | 68.8 ± 0.6 | +16.3 ± 0.6 |
| C=C(C)N=C=O.CC | 76.5 ± 0.6 | +14.3 ± 0.6 |
| CC#N.CCC(C)=O | 89.7 ± 0.6 | +9.2 ± 0.6 |

# CC(=C\O)/C(C)=C/S

| product | barrier (kcal/mol) | reaction energy (kcal/mol) |
|---|---|---|
| CC1=C(C)[C@H](S)[C@H]1O | 30.7 ± 0.6 | +4.4 ± 0.6 |
| C/C(C=S)=C(\C)CO | 57.9 ± 0.6 | +1.9 ± 0.6 |

# O=C1CNC1F.OC1(P)CCS1

| product | barrier (kcal/mol) | reaction energy (kcal/mol) |
|---|---|---|
| O[C@]1(PO[C@@H]2CN[C@@H]2F)CCS1 | 56.7 ± 0.8 | -24.1 ± 0.8 |

# C#C[C@]1(C2=N[C@@H]2C)CO1

| product | barrier (kcal/mol) | reaction energy (kcal/mol) |
|---|---|---|
| CC(C#N)C=C=C1CO1 | 35.0 ± 0.7 | -31.2 ± 0.6 |
| C#CC1(C#[N+][CH-]C)CO1 | 51.0 ± 0.7 | +9.7 ± 0.6 |
| C#C/C(CO)=C1N=C\1C | 67.0 ± 2.1 | -11.5 ± 0.6 |
| C#CCC(=O)C1=NC1C | 72.0 ± 2.1 | -24.6 ± 0.7 |

# CC#COCC

| product | barrier (kcal/mol) | reaction energy (kcal/mol) |
|---|---|---|
| C=C.CC=C=O | 34.9 ± 0.2 | -10.0 ± 0.3 |
| CCC(C)=C=O | 64.0 ± 0.3 | -36.4 ± 0.2 |
| C=C[C]OCC | 75.3 ± 0.2 | +30.2 ± 0.2 |
| C/C=C1/CCO1 | 89.0 ± 0.2 | -20.5 ± 0.2 |

# C=C=NC(C)O.N#CSCC=S

| product | barrier (kcal/mol) | reaction energy (kcal/mol) |
|---|---|---|
| C=C=NC(C)OSCCSC#N | 47.8 ± 0.9 | -8.8 ± 0.8 |

# C#CC1=NN(C)O1

| product | barrier (kcal/mol) | reaction energy (kcal/mol) |
|---|---|---|
| C#CC(=O)/N=N/C | 15.7 ± 0.6 | -34.9 ± 0.5 |
| C#CC(=O)/N=N\C | 22.8 ± 2.1 | -28.7 ± 0.5 |